Computed activation energies (electronic energies, gas phase; closed-shell steps only)

Start: C[C@@]1(F)SN=C[C@@H](N)[C@@H]1N
- C/C(F)=C/N.N/C=C/N=S: activation energy 236 ± 3 kJ/mol  (retro-[4+2] cycloaddition)
- C=C1SN=C[C@@H](N)[C@@H]1N.F: activation energy 240 ± 3 kJ/mol  (loss of hydrogen fluoride)
- C[C@@]1(F)SN=C[C@@H]([NH3+])[C-]1N: activation energy 276 ± 3 kJ/mol  ([1,3] hydrogen shift)
- C[C@@]1(F)SN[C@@H]2N[C@H]1[C@@H]2N: activation energy 287 ± 3 kJ/mol
- C[C@@]1(F)SN[C@H]2N[C@H]2[C@@H]1N: activation energy 294 ± 3 kJ/mol

* * *

Start: ON1OCOCCC1Br
- C=O.O=NC(Br)CCO: activation energy 147 ± 3 kJ/mol  (loss of formaldehyde)
- ON(Br)C1CCOCO1: activation energy 198 ± 3 kJ/mol
- O=NC(Br)CCOCO: activation energy 202 ± 3 kJ/mol
- C=CC(Br)N(O)OCO: activation energy 310 ± 3 kJ/mol

* * *

Start: C#C[C@@H]1O[C@H]1/C=C\CO
- C#C[C@H](O)[C@@H]1C=CCO1: activation energy 195 ± 2 kJ/mol
- C#CC(O)/C=C\C=C\O: activation energy 199 ± 2 kJ/mol
- C#CC(=O)/C=C\CCO: activation energy 235 ± 2 kJ/mol
- C#CC(O)/C=C/C=C/O: activation energy 260 ± 2 kJ/mol
- C#CC(O)C=C=CCO: activation energy 302 ± 2 kJ/mol
- C#C[C@@H]1O[C@H]1C[C@@H]1CO1: activation energy 306 ± 2 kJ/mol